[R]C=CC=O with phosphaethene ([4+2] cycloaddition): calculated barriers against R (gas phase, electronic energies; relative to separate molecules; lowest routes found; ±0.7 kcal/mol)

R = carboxymethyl: C=P.O=C/C=C/CC(=O)O → O=C(O)CC1C=COPC1

R,barrier relative to R = H / kcal/mol,reaction energy / kcal/mol
phenoxy,-1,-43
acetamido,0,-41
4-chlorophenyl,0,-41
2-furyl,0,-40
oxiranyl,0,-45
cyclopropyl,0,-42
H,0,-46
carboxymethyl,1,-46
cyclobutyl,4,-44
(R = H: 12 kcal/mol)